Easiest reactions found, calculated (gas phase, electronic energies; products apart; closed-shell steps only)

From ClC1OCCCS1
→ O=CSCCCCl: reaction energy -5.7 ± 0.5 kcal/mol   Ea = 61.8 ± 0.5 kcal/mol
→ S=COCCCCl: reaction energy 4.4 ± 0.5 kcal/mol   Ea = 71.1 ± 0.5 kcal/mol
→ C1O[C@H]2SC[C@@H]12.Cl: reaction energy 36.5 ± 0.5 kcal/mol   Ea = 72.4 ± 2.1 kcal/mol  (loss of hydrogen chloride)
→ S=CCCOCCl: reaction energy 18.4 ± 0.5 kcal/mol   Ea = 73.1 ± 2.1 kcal/mol
→ CC1CS1.O=CCl: reaction energy 15.9 ± 0.5 kcal/mol   Ea = 75.9 ± 0.5 kcal/mol
→ C=CCOC(S)Cl: reaction energy 22.9 ± 0.5 kcal/mol   Ea = 78.1 ± 2.1 kcal/mol
→ C=CCSC(O)Cl: reaction energy 11.4 ± 0.5 kcal/mol   Ea = 78.8 ± 0.5 kcal/mol